Calculated reactions (electronic energies, gas phase; relative to separate molecules; closed-shell steps only)

C[C:1](N)([OH:2])[S:3]C → C[C:1](N)=[O:2].C[SH:3] (loss of methanethiol): broken C1-S3, O2-H4; formed S3-H4; activation energy 1.31 ± 0.02 eV

CS[C:1](C)([OH:2])[NH2:3] → CS[C:1](C)=[O:2].[NH3:3] (loss of ammonia): broken C1-N3, O2-H4; formed N3-H4; activation energy 1.66 ± 0.02 eV

C[C:1](O)([NH2:2])[S:3]C → C[C:1](O)=[NH:2].C[SH:3] (loss of methanethiol): broken C1-S3, N2-H4; formed S3-H4; activation energy 1.78 ± 0.02 eV

CS[C:1](C)([OH:2])[NH2:3] → CS[C:1](C)=[NH:3].[OH2:2] (loss of water): broken C1-O2, N3-H4; formed O2-H4; activation energy 2.18 ± 0.02 eV

CS[C:1](N)([OH:2])[CH3:3] → CS[C:1](N)=[CH2:3].[OH2:2] (loss of water): broken C1-O2, C3-H4; formed O2-H4; activation energy 2.39 ± 0.02 eV

C1Nc2o[n:4][cH:3]c2O1.O=CC(=[C:1]=O)[OH:2] → O=CC([C:1](=O)[CH:3]1C2=C(NCO2)O[NH:4]1)=[O:2] (addition): broken O2-H5; formed C1-C3, H5-N4; activation energy 1.48 ± 0.04 eV

O=[C:1]=C(O)C=[O:2].c1noc2c1O[CH2:3]N2 → O=[C:1](/C(O)=C\[OH:2])[CH:3]1Nc2oncc2O1 (addition): broken C3-H4; formed C1-C3, O2-H4; activation energy 1.80 ± 0.04 eV

O=C=C(O)[CH:1]=O.c1c2[c:3](o[n:2]1)NCO2 → O=C=C(O)[C:1](=O)[C:3]12NCOC1=C[NH:2]O2 (addition): broken C1-H4; formed C1-C3, H4-N2; activation energy 2.25 ± 0.04 eV

CO[B:1](C(C)N)N(C)[CH2:2][F:3] → CO[B-:1](C(C)N)([N+](C)=[CH2:2])[F:3] ([1,3] shift of a group): broken C2-F3; formed B1-F3; activation energy 1.53 ± 0.03 eV

COB(N(C)CF)[CH:1]([CH3:2])[NH2:3] → COB(N(C)CF)[CH:1]=[CH2:2].[NH3:3] (loss of ammonia): broken C1-N3, C2-H4; formed N3-H4; activation energy 2.99 ± 0.03 eV

COB(N(C)CF)[CH:1]([CH3:2])[NH2:3] → COB(N(C)CF)[CH:1]=[NH:3].[CH4:2] (loss of methane): broken C1-C2, N3-H4; formed C2-H4; activation energy 3.35 ± 0.09 eV

CN(CF)B([O:2][CH3:1])[CH:3](C)N → CN(CF)[B-](=[O:2])[C:3](C)=[NH2+].[CH4:1] (loss of methane): broken C1-O2, C3-H4; formed C1-H4; activation energy 3.43 ± 0.03 eV

CC(N)B(N(C)[CH2:3]F)[O:2][CH3:1] → CC(N)[B-](/[N+](C)=[CH:3]/F)=[O:2].[CH4:1] (loss of methane): broken C1-O2, C3-H4; formed C1-H4; activation energy 4.00 ± 0.03 eV

CC1(C)C[PH:1][C:2](C)([CH3:3])C1 → CC1(C)C[P:1]=[C:2](C)C1.[CH4:3] (loss of methane): broken P1-H4, C2-C3; formed C3-H4; activation energy 3.93 ± 0.03 eV

CC1(C)C[PH:1][C:2](C)(C)[CH2:3]1 → CC(C)(C[P:1]=[C:2](C)C)[CH3:3] (rearrangement): broken P1-H4, C2-C3; formed C3-H4; activation energy 4.16 ± 0.03 eV

CC1(C)PC[C:1](C)([CH3:2])[CH2:3]1 → CC(C)(PC[C:1](C)=[CH2:2])[CH3:3] (rearrangement): broken C1-C3, C2-H4; formed C3-H4; activation energy 4.81 ± 0.03 eV

CC[NH:3]C(=N)[C:2](CN)=[CH2:1] → CC[N:3]1C(=N)[C:2]1(CN)[CH3:1] (rearrangement): broken N3-H4; formed C1-H4, C2-N3; activation energy 3.19 ± 0.09 eV

CCNC([C:2](CN)=[CH2:1])=[NH:3] → CCNC1=[N:3][C:2]1(CN)[CH3:1] (rearrangement): broken N3-H4; formed C1-H4, C2-N3; activation energy 3.45 ± 0.09 eV

CC[NH:3]C(=N)[C:2](CN)=[CH2:1] → CC[N:3]1C(=N)[CH:2](CN)[CH2:1]1 (rearrangement): broken N3-H4; formed C1-N3, C2-H4; activation energy 3.74 ± 0.09 eV

C=C(CN)C(=N)[NH:1][CH2:2][CH3:3] → C=C(CN)C(=N)[NH2:1].[CH2:2]=[CH2:3] (loss of ethylene): broken N1-C2, C3-H4; formed N1-H4; activation energy 3.77 ± 0.03 eV

C/C=[N:1]/[SiH](C)C#C[NH2:2] → C/C=[NH+:1]/[SiH](C)C#C[NH-:2] ([1,5] hydrogen shift): broken N2-H3; formed N1-H3; activation energy 1.50 ± 0.02 eV

C[SiH](C#CN)/[N:2]=C/[CH3:1] → C[SiH](C#CN)[NH:2]C=[CH2:1] ([1,3] hydrogen shift): broken C1-H3; formed N2-H3; activation energy 2.96 ± 0.02 eV

COP(OC)OCC([NH2:1])=[O:2] → COP(OC)OCC(=[NH:1])[OH:2] ([1,3] hydrogen shift): broken N1-H3; formed O2-H3; activation energy 2.13 ± 0.03 eV

CO[P:1](OC[C:3](N)=[O:4])[O:2]C → CO[P:1]1OC[C:3](N)([O:2]C)[O:4]1 (rearrangement): broken P1-O2; formed P1-O4, O2-C3; activation energy 2.28 ± 0.03 eV

COP(OC)O[CH2:1]C(N)=[O:2] → COP(OC)O/[CH:1]=C(\N)[OH:2] ([1,3] hydrogen shift): broken C1-H3; formed O2-H3; activation energy 2.95 ± 0.03 eV

COP(OC)O[CH2:1][C:2](=O)[NH2:3] → COP(OC)O[CH3:1].O=[C:2]=[NH:3] (loss of isocyanic acid): broken C1-C2, N3-H4; formed C1-H4; activation energy 4.25 ± 0.03 eV

CC(=O)/C(C[OH:3])=N/S[N:2]=[CH2:1] → CC(=O)C1=NS[NH:2][CH2:1][O:3]C1 (rearrangement): broken O3-H4; formed C1-O3, N2-H4; activation energy 1.84 ± 0.03 eV

C=NS/N=C(\C[OH:1])[C:2](C)=[O:3] → C=NS/N=C1\C[O:1][C:2]1(C)[OH:3] (rearrangement): broken O1-H4; formed O1-C2, O3-H4; activation energy 2.38 ± 0.03 eV

C=NS/N=[C:1](/C(C)=[O:4])[CH2:2][OH:3] → C=NSN=[C:1]=C(C)[OH:4].[CH2:2]=[O:3] (loss of formaldehyde): broken C1-C2, O3-H5; formed O4-H5; activation energy 2.45 ± 0.03 eV

C=NS/N=C(\CO)C([CH3:1])=[O:2] → C=NS/N=C(\CO)C(=[CH2:1])[OH:2] ([1,3] hydrogen shift): broken C1-H3; formed O2-H3; activation energy 3.06 ± 0.03 eV